Computed reactions, easiest found (electronic energies, gas phase; reactants and products apart; closed-shell steps only; from a machine-learned potential)

{
  "reactant": "C[C@H]1OC[C@@]1(O)F",
  "reactions_kcal_mol": [
    {
      "product": "CC1OCC1=O.F",
      "reaction_energy": 8.6,
      "barrier": 44.2,
      "error": 0.5,
      "type": "loss of hydrogen fluoride"
    },
    {
      "product": "C=CC(O)(F)CO",
      "reaction_energy": -8.0,
      "barrier": 64.4,
      "error": 0.5
    },
    {
      "product": "CC1OC=C1O.F",
      "reaction_energy": 27.7,
      "barrier": 66.3,
      "error": 0.5,
      "type": "loss of hydrogen fluoride"
    },
    {
      "product": "CCOCC(=O)F",
      "reaction_energy": -17.0,
      "barrier": 76.9,
      "error": 0.5
    },
    {
      "product": "COC(C)C(=O)F",
      "reaction_energy": -17.2,
      "barrier": 77.2,
      "error": 0.5
    }
  ]
}

{
  "reactant": "CC(=N)C(C)N1CN1",
  "reactions_kcal_mol": [
    {
      "product": "C/C=C(/C)N.C1N=N1",
      "reaction_energy": 15.7,
      "barrier": 45.0,
      "error": 0.7
    },
    {
      "product": "[CH2-]/[NH+]=N/C(C)C(C)=N",
      "reaction_energy": 4.5,
      "barrier": 47.4,
      "error": 0.6,
      "type": "ring opening"
    },
    {
      "product": "C/C=N\\C(C)=N.C=N",
      "reaction_energy": -12.0,
      "barrier": 59.0,
      "error": 2.1
    }
  ]
}

{
  "reactant": "Nc1cc(=O)o[nH]1",
  "reactions_kcal_mol": [
    {
      "product": "N=C(N)C1OC1=O",
      "reaction_energy": 0.6,
      "barrier": 47.1,
      "error": 2.1,
      "type": "[3,5] sigmatropic shift"
    },
    {
      "product": "N=C1C=C([O-])O[NH2+]1",
      "reaction_energy": 30.5,
      "barrier": 60.4,
      "error": 0.5,
      "type": "[1,3] hydrogen shift"
    },
    {
      "product": "N=C1CC(=O)ON1",
      "reaction_energy": 6.2,
      "barrier": 74.9,
      "error": 0.5,
      "type": "[1,3] hydrogen shift"
    },
    {
      "product": "NC1=C=C(O)ON1",
      "reaction_energy": 50.4,
      "barrier": 80.3,
      "error": 0.5,
      "type": "[1,3] hydrogen shift"
    },
    {
      "product": "Nc1cc(O)on1",
      "reaction_energy": 2.0,
      "barrier": 105.8,
      "error": 0.5,
      "type": "[1,5] hydrogen shift"
    }
  ]
}

{
  "reactant": "CB(C)C1=NNO1.NC1(C=S)C=N1",
  "reactions_kcal_mol": [
    {
      "product": "C[B-](C)(C(=O)N=N)[N+]1=CC1(N)C=S",
      "reaction_energy": -50.2,
      "barrier": 19.1,
      "error": 0.9
    }
  ]
}

{
  "reactant": "CCC(CO)CCN",
  "reactions_kcal_mol": [
    {
      "product": "C=C(CC)CCN.O",
      "reaction_energy": 8.9,
      "barrier": 72.2,
      "error": 0.6,
      "type": "loss of water"
    },
    {
      "product": "C=CC(CC)CO.N",
      "reaction_energy": 13.1,
      "barrier": 73.2,
      "error": 0.6,
      "type": "loss of ammonia"
    },
    {
      "product": "C=O.CCCCCN",
      "reaction_energy": 18.0,
      "barrier": 93.9,
      "error": 0.6,
      "type": "loss of formaldehyde"
    }
  ]
}

{
  "reactant": "C=C(C)CC(CO)c1ccco1",
  "reactions_kcal_mol": [
    {
      "product": "C[C@H]1CC(CO)=C2OC=C[C@@H]2C1",
      "reaction_energy": -2.0,
      "barrier": 70.7,
      "error": 0.5
    },
    {
      "product": "C[C@H]1COC[C@H](c2ccco2)C1",
      "reaction_energy": -12.0,
      "barrier": 73.0,
      "error": 0.5
    },
    {
      "product": "C=C(C)CCc1ccco1.C=O",
      "reaction_energy": 19.4,
      "barrier": 93.3,
      "error": 0.5,
      "type": "loss of formaldehyde"
    },
    {
      "product": "C=C(C)C/C(CO)=C1\\CC=CO1",
      "reaction_energy": 15.0,
      "barrier": 100.3,
      "error": 0.5,
      "type": "[1,3] hydrogen shift"
    }
  ]
}

{
  "reactant": "CCC(OC)OC(C)(C)S",
  "reactions_kcal_mol": [
    {
      "product": "CC(C)=S.CCC(O)OC",
      "reaction_energy": 11.0,
      "barrier": 39.8,
      "error": 0.7
    },
    {
      "product": "C/C=C/OC.CC(C)(O)S",
      "reaction_energy": 17.6,
      "barrier": 60.7,
      "error": 0.7
    },
    {
      "product": "C=C(C)S.CCC(O)OC",
      "reaction_energy": 15.4,
      "barrier": 64.4,
      "error": 0.7
    },
    {
      "product": "CCC=O.COC(C)(C)S",
      "reaction_energy": 10.6,
      "barrier": 78.8,
      "error": 0.7
    },
    {
      "product": "C.CCC(OC)OC(C)=S",
      "reaction_energy": 5.0,
      "barrier": 90.1,
      "error": 2.2,
      "type": "loss of methane"
    }
  ]
}

{
  "reactant": "CC(C)=C(N)SCCN",
  "reactions_kcal_mol": [
    {
      "product": "C=CN.CC(C)C(N)=S",
      "reaction_energy": 2.8,
      "barrier": 42.8,
      "error": 0.6
    },
    {
      "product": "C=CSC(N)=C(C)C.N",
      "reaction_energy": 15.3,
      "barrier": 62.8,
      "error": 0.6,
      "type": "loss of ammonia"
    },
    {
      "product": "CC(C)C(=N)SCCN",
      "reaction_energy": -6.6,
      "barrier": 65.4,
      "error": 0.6,
      "type": "[1,3] hydrogen shift"
    },
    {
      "product": "CC(C)=C=N.NCCS",
      "reaction_energy": 29.1,
      "barrier": 65.4,
      "error": 0.6
    },
    {
      "product": "CC(C)(CCN)C(N)=S",
      "reaction_energy": -15.4,
      "barrier": 70.3,
      "error": 2.1,
      "type": "[1,3] shift of a group"
    }
  ]
}